Easiest reactions found, calculated (gas phase, no zero-point energy; reactants and products apart; closed-shell steps only)

# FC1=C(F)[C@H]2C[C@@H]2C=C=C1Cl

| product | barrier (kJ/mol) | reaction energy (kJ/mol) |
|---|---|---|
| C#C/C(Cl)=C(F)\C(F)=C/C=C | 92 ± 3 | -113 ± 3 |

# O=CS/C=C/N=N/F

| product | barrier (kJ/mol) | reaction energy (kJ/mol) |
|---|---|---|
| O=CSC1C=NN1F | 160 ± 2 | 105 ± 2 |
| F/N=N/CC=S.[C-]#[O+] | 169 ± 2 | 36 ± 2 |
| O=C[S+]=C=CN[N-]F | 297 ± 3 | 252 ± 2 |
| FN/N=C/C=S.[C-]#[O+] | 307 ± 2 | 58 ± 2 |

# C#CCC1C(=O)N1S

| product | barrier (kJ/mol) | reaction energy (kJ/mol) |
|---|---|---|
| C#CC/C=C(\[O-])N=[SH+] | 52 ± 2 | 26 ± 9 |
| C#CCC1C(O)=[N+]1[S-] | 116 ± 2 | 90 ± 2 |

# O[C@H](F)[C@]1(F)CN=N1

| product | barrier (kJ/mol) | reaction energy (kJ/mol) |
|---|---|---|
| C=C(F)C(O)F.N#N | 134 ± 9 | -237 ± 2 |
| C=N/N=C(/F)C(O)F | 138 ± 2 | -52 ± 2 |
| FC1=NNC1.O=CF | 169 ± 2 | 35 ± 2 |
| C=N/N=C(\F)C(O)F | 199 ± 2 | -48 ± 2 |
| F.O=CC1(F)CN=N1 | 206 ± 2 | 58 ± 2 |

# CC1=C(Br)N(C)O1.N/C(O)=C\P

| product | barrier (kJ/mol) | reaction energy (kJ/mol) |
|---|---|---|
| CN1O[C@](C)([C@@](N)(O)C=P)[C@H]1Br | 102 ± 4 | -99 ± 4 |
| C[C@H]1ON(C)[C@]1(Br)[C@@H](P)C(N)=O | 121 ± 4 | -199 ± 4 |
| C[C@H]1ON(C)[C@]1(Br)[C@@](N)(O)C=P | 136 ± 4 | -83 ± 4 |

# C/C=C(\Cl)CO.CC1(C#N)CP1

| product | barrier (kJ/mol) | reaction energy (kJ/mol) |
|---|---|---|
| C[C@H](C(=N)[C@]1(C)CP1)/C(Cl)=C/O | 169 ± 4 | -44 ± 4 |

# F[C@H]1O[C@@H]1Cl.N/N=C1\C2=CC21

| product | barrier (kJ/mol) | reaction energy (kJ/mol) |
|---|---|---|
| NNC1=C2[C@@H]1[C@H]2[C@]1(Cl)O[C@@H]1F | 266 ± 3 | -127 ± 3 |
| NNC1=C2[C@@H]1[C@H]2[C@]1(F)O[C@@H]1Cl | 282 ± 3 | -122 ± 3 |

# C=C1CC(=S)N(CC)C1

| product | barrier (kJ/mol) | reaction energy (kJ/mol) |
|---|---|---|
| C=C1C=C(S)N(CC)C1 | 250 ± 3 | 74 ± 3 |
| C=C.C=C1CN=C(S)C1 | 256 ± 3 | 150 ± 3 |
| C=C1CS/C(=N\CC)C1 | 284 ± 9 | 28 ± 3 |
| C=C1CN=C(SCC)C1 | 290 ± 3 | 33 ± 3 |
| C=C.C=C1CNC(=S)C1 | 370 ± 3 | 108 ± 3 |
| CC12CCN(C1)C(=S)C2 | 477 ± 3 | 36 ± 3 |

# CC1=P2(F)C1N2C

| product | barrier (kJ/mol) | reaction energy (kJ/mol) |
|---|---|---|
| C/N=C/C(C)=P/F | 73 ± 2 | -1 ± 2 |
| [CH2-]N1C2C(C)[P+]21F | 306 ± 2 | 112 ± 2 |

# C=C(C)C1(OCN)CO1

| product | barrier (kJ/mol) | reaction energy (kJ/mol) |
|---|---|---|
| C=C(C)C(=O)CO.[CH]N | 171 ± 3 | 134 ± 3 |
| C=C(C)C1(O)CO1.C=N | 205 ± 3 | 79 ± 3 |
| C=C(C)C(C=O)OCN | 228 ± 3 | -55 ± 3 |
| C=C1CC1(CO)OCN | 266 ± 3 | 76 ± 3 |
| CC(C)=C(C=O)OCN | 279 ± 9 | -73 ± 3 |

# NSC1CN1

| product | barrier (kJ/mol) | reaction energy (kJ/mol) |
|---|---|---|
| C1=NC1.[NH3+][S-] | 165 ± 1 | 203 ± 2 |
| N=CC[NH2+][S-] | 226 ± 1 | 0 ± 2 |
| N=[S+][CH-]CN | 229 ± 2 | 31 ± 2 |
| C/N=C/SN | 278 ± 2 | -65 ± 1 |

# C/C=C(\CS)C(Cl)CS

| product | barrier (kJ/mol) | reaction energy (kJ/mol) |
|---|---|---|
| C=S.CC/C(=C/Cl)CS | 194 ± 3 | 119 ± 3 |
| C=S.CC/C(=C\Cl)CS | 197 ± 3 | 125 ± 3 |
| CC(Cl)/C(=C\CS)CS | 201 ± 3 | 11 ± 3 |
| C/C=C(/C=C/S)CS.Cl | 212 ± 3 | 67 ± 3 |
| CC[C@]1(CS)SC[C@H]1Cl | 225 ± 9 | -21 ± 3 |
| CC[C@]1([C@H](Cl)CS)CS1 | 240 ± 3 | -9 ± 3 |
| C[C@H]1SC[C@H](Cl)[C@@H]1CS | 244 ± 9 | -75 ± 3 |
| C[C@H]1SC[C@@H](Cl)[C@@H]1CS | 248 ± 9 | -79 ± 3 |
| C/C=C/C(Cl)CS.C=S | 349 ± 3 | 115 ± 3 |